Isomers, calculated energies in kcal/mol (electronic energies, gas phase; best shapes found; machine-learned potential)

COC1=CC(=O)C1C  0.0
C/C=C(/C=C=O)OC  7.1 ± 0.3
C=CC1(OC)C=C1O  48.2 ± 0.3

CC(C)(C)CC(=O)CN[N+](=O)[O-]  0.0
CC(C)(C)CC(=O)C/N=[N+](\[O-])O  9.6 ± 0.8
CC(C)(C)CC(=O)CO[N+](=N)[O-]  16.7 ± 0.8

C[C@@H]1SN2CN[C@]1(C)C2(C)C  0.0
C=N[C@@]1(C)[C@H](C)SNC1(C)C  6.2 ± 0.8
CC1(C)NS[C@H]2CCN[C@@]21C  6.8 ± 0.8
C=CSNC(C)(C)/C(C)=N/C  21.1 ± 0.8
C=N[C@](C)(C(=C)C)[C@H](C)SN  22.3 ± 0.8
C=CC(C)(N=C)C(C)(C)NS  27.8 ± 0.8

C=C1CN=CO1  0.0
N=CC1CC1=O  27.3 ± 0.4
C=C(O)C1C=N1  36.7 ± 0.4
C=C1O[C@@H]2N[C@H]12  46.0 ± 0.4

C=C(CBr)/N=C/C  0.0
C=C/N=C(\C)CBr  1.0 ± 0.5
C=CNC(=C)CBr  3.2 ± 0.5
CC1CC(CBr)=N1  4.8 ± 0.5

C=C(CB(O)O)OB(O)O  0.0
O=C(CB(O)O)CB(O)O  5.0 ± 0.7
OB(O)/C=C(/O)CB(O)O  20.8 ± 0.7
OB(O)CC1(O)CB(O)O1  28.5 ± 0.7